Loss of isocyanic acid, calculated (gas phase, no zero-point energy; products apart; closed-shell steps only; from a machine-learned potential, ±2 kJ/mol)

reaction energy in kJ/mol
N#COC(N)CN | N=C=O.N=CCN | -15
C/C=C(\F)C(=O)C(N)=O | CCC(F)=C=O.N=C=O | 142
C[C@@H]1N[C@H]1N=C=O | CC1C=N1.N=C=O | 111
CCC1(C(N)=O)CCCCO1 | CCC1CCCCO1.N=C=O | 75